Computed barriers and reaction energies (gas phase, electronic energies; reactants and products apart; closed-shell steps only)

C[NH:3]C.C[O:2][CH2:1]OCCCO>>C[N:3](C)[CH2:1]OCCCO.C[OH:2]
broken C1-O2, N3-H4; formed C1-N3, O2-H4
energy change -1.9 ± 0.8 kcal/mol; barrier 66.8 ± 0.8 kcal/mol

CN[CH3:3].OCCOC[O:2][CH3:1]>>CN[CH2:3][CH3:1].OCCOC[OH:2]
broken C1-O2, C3-H4; formed C1-C3, O2-H4
energy change -10.2 ± 0.7 kcal/mol; barrier 105.6 ± 2.1 kcal/mol

COC[O:2][CH2:1]C1CC1.C[NH:3]C>>COC[OH:2].C[N:3](C)[CH2:1]C1CC1
broken C1-O2, N3-H4; formed C1-N3, O2-H4
energy change -5.1 ± 0.8 kcal/mol; barrier 75.8 ± 0.8 kcal/mol

CN[CH3:3].COCOC[CH:1]1C[CH2:2]1>>CN[CH2:3][CH2:2]C[CH2:1]COCOC
broken C1-C2, C3-H4; formed C1-H4, C2-C3
energy change -28.7 ± 0.8 kcal/mol; barrier 85.7 ± 2.5 kcal/mol

COCOC[CH:1]1C[O:2]1.C[NH:3]C>>COCOC[CH:1](C[O-:2])[NH+:3](C)C
broken C1-O2; formed C1-N3
energy change +2.0 ± 0.8 kcal/mol; barrier 46.7 ± 0.8 kcal/mol

COCOC[c:1]1cc[cH:2]s1.C[BH:3]C>>COCOC[C:1]1([B:3](C)C)C=C[CH2:2]S1
broken B3-H4; formed C1-B3, C2-H4
energy change -2.8 ± 0.9 kcal/mol; barrier 43.4 ± 0.9 kcal/mol

COC[O:1][CH2:2][CH:3]1CC1.C[BH:4]C>>C1C[C:3]1=[CH2:2].COC[OH+:1][BH-:4](C)C
broken O1-C2, C3-H5; formed O1-H5, O1-B4
energy change +17.3 ± 0.8 kcal/mol; barrier 81.0 ± 0.8 kcal/mol

COCCO[CH2:1]OC.C[BH:2]C>>COCCO[CH:1](OC)[B:2](C)C.[H:3][H:4]
broken C1-H3, B2-H4; formed C1-B2, H3-H4
energy change +8.3 ± 0.8 kcal/mol; barrier 35.6 ± 0.8 kcal/mol

COCC[O:1][CH2:2][O:3][CH3:4].C[BH:5]C>>COCC[O:1][CH3:4].C[BH-:5](C)[O+:3]=[CH2:2]
broken O1-C2, O3-C4; formed O1-C4, O3-B5
energy change +8.9 ± 0.8 kcal/mol; barrier 79.4 ± 0.8 kcal/mol

CO[CH2:1][O:2][CH2:3]CC#N.C[BH:4]C>>CO[CH:1]=[O:2].C[BH:4]C.N#CC[CH3:3]
broken C1-H5, O2-C3, B4-H6; formed C3-H6, H5-B4
energy change -12.2 ± 0.8 kcal/mol; barrier 83.7 ± 0.8 kcal/mol